Calculated reactions, lowest barriers found (gas phase, electronic energies; relative to separate molecules; products apart, ions in contact; closed-shell steps only; machine-learned potential)

CN1CC1/C=C/O

| product | barrier (kcal/mol) | reaction energy (kcal/mol) |
|---|---|---|
| C=NC/C=C\CO | 35 ± 1 | -9 ± 1 |
| C=NC/C=C/CO | 49 ± 1 | -9 ± 1 |
| CN1CC1CC=O | 64 ± 1 | -8 ± 1 |
| CNC/C=C/C=O | 77 ± 2 | -19 ± 1 |
| C#CC1CN1C.O | 83 ± 1 | 29 ± 1 |
| CN(C)/C=C/C=O | 86 ± 1 | -25 ± 1 |


CC#CC/N=C/N

| product | barrier (kcal/mol) | reaction energy (kcal/mol) |
|---|---|---|
| CC#CCNC=N | 48 ± 1 | -1 ± 1 |
| C=C=CC.N#CN | 52 ± 1 | 11 ± 1 |
| C/C=C1\CN1C=N | 64 ± 1 | 12 ± 1 |
| CC1=CC=NC1N | 67 ± 1 | -29 ± 1 |


C#CCS(=O)(=O)Cl.C#N

| product | barrier (kcal/mol) | reaction energy (kcal/mol) |
|---|---|---|
| N=CC=C=CS(=O)(=O)Cl | 34 ± 1 | -11 ± 1 |
| C=NC=C=CS(=O)(=O)Cl | 44 ± 1 | -3 ± 1 |
| C#CC=S(=O)(Cl)OC=N | 49 ± 1 | 38 ± 1 |


CN(C)C(=O)Cc1ccc(F)cc1

| product | barrier (kcal/mol) | reaction energy (kcal/mol) |
|---|---|---|
| C=NC.O[C]Cc1ccc(F)cc1 | 103 ± 1 | 88 ± 1 |


ClCCC1=CCCO1

| product | barrier (kcal/mol) | reaction energy (kcal/mol) |
|---|---|---|
| C/C=C\C(=O)CCCl | 67 ± 1 | -2 ± 1 |
| OCCC=C=CCCl | 81 ± 1 | 28 ± 1 |


CC(C)CC(=O)N(C)CCCl

| product | barrier (kcal/mol) | reaction energy (kcal/mol) |
|---|---|---|
| C=CN(C)C(=O)CC(C)C.Cl | 62 ± 1 | 14 ± 1 |
| CC(C)/C=C(\O)N(C)CCCl | 72 ± 1 | 26 ± 1 |
| C=NCC.CC(C)CC(=O)Cl | 90 ± 1 | 26 ± 1 |
| C=NCCCl.CC(C)CC=O | 96 ± 1 | 38 ± 1 |


C/C=C(/C(N)=O)C(S)S

| product | barrier (kcal/mol) | reaction energy (kcal/mol) |
|---|---|---|
| C/C=C(\C=S)C(N)=O.S | 41 ± 1 | 14 ± 1 |
| C/C=C(/C(=N)O)C(S)S | 48 ± 1 | 14 ± 1 |
| C=C/C(=C\S)C(N)=O.S | 54 ± 1 | 17 ± 1 |
| CC=C=C(N)O.S=CS | 58 ± 1 | 57 ± 1 |
| CC[C@@]1(C(N)=O)S[C@H]1S | 61 ± 1 | -2 ± 1 |


CC(C)(CN)C1=CS1

| product | barrier (kcal/mol) | reaction energy (kcal/mol) |
|---|---|---|
| CC(C)(C=C=S)CN | 33 ± 2 | -25 ± 1 |
| C=C([S-])C(C)(C)C=[NH2+] | 35 ± 1 | 2 ± 1 |
| C=N.CC(C)=C1CS1 | 41 ± 1 | 1 ± 1 |
| CC(C)=C1[CH-][S+]1CN | 60 ± 2 | 31 ± 1 |


NN.O=S(=O)(Cl)CC1CC1

| product | barrier (kcal/mol) | reaction energy (kcal/mol) |
|---|---|---|
| Cl.NNS(=O)(=O)CC1CC1 | 37 ± 1 | -8 ± 1 |
| N[NH+]=S(=O)(O)CC1CC1.[Cl-] | 53 ± 1 | 14 ± 1 |


C1=CCC=C1.O=S(=O)(Cl)CC1CO1

| product | barrier (kcal/mol) | reaction energy (kcal/mol) |
|---|---|---|
| ClC1C=CCC1.O=S(=O)=CC1CO1 | 50 ± 1 | 21 ± 1 |
| Cl.O=S(=O)(CC1CO1)C1=CC=CC1 | 51 ± 1 | -7 ± 1 |
| O=S(Cl)(=CC1CO1)OC1C=CCC1 | 53 ± 1 | 31 ± 1 |
| O=S(Cl)(=CC1CO1)OC1CC=CC1 | 59 ± 1 | 30 ± 1 |
| Cl.O=S(=O)(CC1CO1)C1C=CC=C1 | 70 ± 1 | -3 ± 1 |


Cl.O=CCS(=O)(=O)Cl

| product | barrier (kcal/mol) | reaction energy (kcal/mol) |
|---|---|---|
| O=S(=O)(Cl)CC(O)Cl | 32 ± 1 | -12 ± 1 |
| O=S1(O)(Cl)CC(Cl)O1 | 37 ± 1 | 28 ± 1 |


C/C=C(/CC)C(O)CF

| product | barrier (kcal/mol) | reaction energy (kcal/mol) |
|---|---|---|
| C=C(O)/C(=C\C)CC.F | 66 ± 1 | 7 ± 1 |
| C=C/C(=C/CF)CC.O | 69 ± 1 | 12 ± 1 |
| CCC1(CC)OC1CF | 72 ± 1 | 9 ± 1 |
| C/C=C(\C=C\F)CC.O | 74 ± 1 | 10 ± 1 |
| C/C=C(\C=C/F)CC.O | 77 ± 1 | 11 ± 1 |